Calculated barriers (gas phase, electronic energies)

product, barrier (kcal/mol)

Start: ClC1[CH+]CCC1
ClC1C[CH+]CC1	19.9 ± 0.5

Start: C=CCO/C=C/C(C)=O
C=CCC(C=O)C(C)=O	32.1 ± 0.4
CC(=O)C1CC=COC1	66.3 ± 0.4
C=CCOCC1CC1=O	80.0 ± 2.0